Calculated reactions, lowest barriers found (gas phase, no zero-point energy; products apart, ions in contact; closed-shell steps only)

{"reactant": "CC1=CC(C)CC(C)=C1N", "reactions_kcal_mol": [{"product": "CC1=CC(C)=C(N)C(C)C1", "barrier": 42.6, "reaction_energy": -2.2, "error": 0.7, "type": "[1,5] hydrogen shift"}, {"product": "CC1=C(N)C(C)(C)CC=C1", "barrier": 61.5, "reaction_energy": -0.5, "error": 0.7, "type": "[1,5] shift of a group"}, {"product": "CC1=C(N)[C@H](C)C[C@H]2C[C@@H]12", "barrier": 61.9, "reaction_energy": 10.7, "error": 0.7}]}


{"reactant": "C=C1O[C@H](C)[C@@]1(F)[C@@H](Br)OC", "reactions_kcal_mol": [{"product": "C=C[C@](F)(C(=C)O)[C@@H](Br)OC", "barrier": 63.9, "reaction_energy": -2.7, "error": 0.8}]}


{"reactant": "O=C=NOC1CNC1", "reactions_kcal_mol": [{"product": "N#CO.O=C1CNC1", "barrier": 38.4, "reaction_energy": -22.9, "error": 0.6}, {"product": "C=[NH+]CC=O.N#C[O-]", "barrier": 38.9, "reaction_energy": 22.4, "error": 2.1}, {"product": "C1=CNC1.O=C=NO", "barrier": 73.0, "reaction_energy": 21.8, "error": 0.6}, {"product": "O=C1NOC2CN1C2", "barrier": 93.1, "reaction_energy": -9.9, "error": 0.6}]}


{"reactant": "CCC[C@@H]1C[C@H](O)C1", "reactions_kcal_mol": [{"product": "C=CCCC.C=CO", "barrier": 69.0, "reaction_energy": 20.5, "error": 2.0, "type": "retro-[2+2] cycloaddition"}, {"product": "CCCC1C=CC1.O", "barrier": 75.4, "reaction_energy": 18.9, "error": 0.3, "type": "loss of water"}, {"product": "CCCC(C)CC=O", "barrier": 76.4, "reaction_energy": -12.6, "error": 0.3}, {"product": "CCCC(C)/C=C/O", "barrier": 77.1, "reaction_energy": -3.8, "error": 2.0}]}


{"reactant": "CCC(C)(N)/N=C(\\O)F", "reactions_kcal_mol": [{"product": "CC/C(C)=N\\C(=O)F.N", "barrier": 13.7, "reaction_energy": 5.5, "error": 0.6, "type": "loss of ammonia"}, {"product": "C.CC/C(N)=N\\C(=O)F", "barrier": 52.3, "reaction_energy": -3.5, "error": 0.6, "type": "loss of methane"}, {"product": "C/C(N)=N\\C(=O)F.CC", "barrier": 52.8, "reaction_energy": -1.6, "error": 0.6, "type": "loss of ethane"}]}


{"reactant": "CCC(C)(F)CC(=N)S", "reactions_kcal_mol": [{"product": "CCC(C)(F)CC(N)=S", "barrier": 27.1, "reaction_energy": -13.3, "error": 0.7, "type": "[1,3] hydrogen shift"}, {"product": "C=C(CC)CC(=N)S.F", "barrier": 60.1, "reaction_energy": 15.7, "error": 0.6, "type": "loss of hydrogen fluoride"}, {"product": "C/C=C(\\C)CC(=N)S.F", "barrier": 60.5, "reaction_energy": 14.3, "error": 0.6, "type": "loss of hydrogen fluoride"}, {"product": "C=C(F)CC.C=C(N)S", "barrier": 67.4, "reaction_energy": 31.5, "error": 0.6}, {"product": "C/C=C(/C)F.C=C(N)S", "barrier": 67.9, "reaction_energy": 29.5, "error": 0.6}, {"product": "CCC(C)(C)F.N=C=S", "barrier": 85.7, "reaction_energy": 3.9, "error": 0.7}, {"product": "CCC(C)(C)F.N#CS", "barrier": 103.4, "reaction_energy": 12.3, "error": 0.7}]}